Easiest reactions found, calculated (gas phase, no zero-point energy; reactants and products apart; from a machine-learned potential)

product, barrier, reaction energy (kJ/mol)

**C#CC1[SH+][BH-]1C.C#CCP**
C#CCPC(=C)C1[SH+][BH-]1C	229 ± 9	-168 ± 3
C#CC1[BH-](C)[S+]1C(=C)CP	253 ± 3	-155 ± 3


**B[C@@]12C(=O)[C@@H]1[C@@H](Br)[C@@]2(N)C#N**
[BH2-]=C1[C@@H]2C(=O)[NH2+][C@@]1(C#N)[C@@H]2Br	61 ± 3	41 ± 3
BC1=C[C@@H](Br)[C@@]1(N)C#N.[C-]#[O+]	69 ± 3	-61 ± 3
B[C@@H]1C(=C=O)[C@@H](Br)[C@@]1(N)C#N	170 ± 3	-45 ± 3
BC1=C(C=O)[C@@H](Br)[C@@]1(N)C#N	179 ± 3	-61 ± 3
B=C1C(=O)[C@@H]1[C@@H](Br)C(N)=C=N	249 ± 3	144 ± 3


**N=C(O)NN.O=NC#CCF**
N/[NH+]=C(/O)NC(=C=N[O-])CF	18 ± 3	-57 ± 3